Calculated barriers (gas phase, electronic energies; relative to separate molecules; machine-learned potential, ±4 kJ/mol)

From C=NCc1ccc(C(F)(F)F)cc1.O
  OCNCc1ccc(C(F)(F)F)cc1   Ea = 174 kJ/mol
  C=NCC1(O)C=CC(C(F)(F)F)=CC1   Ea = 291 kJ/mol
  C=NCC1=CC=C(C(F)(F)F)C(O)C1   Ea = 299 kJ/mol
  C=NCC1=CC(O)C(C(F)(F)F)=CC1   Ea = 299 kJ/mol